Calculated reactions, lowest barriers found (electronic energies, gas phase; reactants and products apart; closed-shell steps only)

reaction, reaction energy, barrier (kJ/mol)
C=Cn1nccn1.N=CCSCO >> OCSC/C=N/CCn1nccn1  -86 ± 4  179 ± 4
C=Cn1nccn1.N=CCSCO >> N=CCSC(O)CCn1nccn1  -119 ± 4  378 ± 4
CN(C)C=S.C[C@H]1O[C@@H]1N=N >> C[C@@H]1C=NNS[C@@H](N(C)C)O1  -73 ± 3  135 ± 3
CN(C)C=S.C[C@H]1O[C@@H]1N=N >> C[C@@H]1C=NN[C@H](N(C)C)SO1  -50 ± 3  157 ± 9
CN(C)C=S.C[C@H]1O[C@@H]1N=N >> C[C@H]1O/C1=N\N[C@H](S)N(C)C  1 ± 3  171 ± 3
CC1(F)CCOC1=N >> C=C1CCOC1=N.F  63 ± 2  259 ± 2
CC1(F)CCOC1=N >> CC(F)(C#N)CCO  33 ± 2  295 ± 2
CC1(F)CCOC1=N >> C=CC(C)(F)C(=N)O  32 ± 2  373 ± 2
CC1(F)CCOC1=N >> CC(F)CCOC#N  81 ± 2  441 ± 3
NCCCC(=O)NC/C=C/[SiH3] >> NCCC[C@]1(O)NC=C[C@H]1[SiH3]  15 ± 3  267 ± 3
NCCCC(=O)NC/C=C/[SiH3] >> C=CC(=O)NC/C=C/[SiH3].CN  106 ± 3  349 ± 9
NCCCC(=O)NC/C=C/[SiH3] >> CCCN.O=C=NC/C=C/[SiH3]  81 ± 3  366 ± 3
C=COC(O)NC >> CC=O.CNC=O  -52 ± 2  97 ± 2
C=COC(O)NC >> C/N=C/O.CC=O  -3 ± 2  134 ± 2
C=COC(O)NC >> C=COC=O.CN  31 ± 2  158 ± 2
C=COC(O)NC >> C=CO/C=N/C.O  40 ± 2  242 ± 2
SC1=NCC1 >> S=C1CCN1  -53 ± 1  148 ± 1
SC1=NCC1 >> C=NC(=C)S  1 ± 2  151 ± 2
SC1=NCC1 >> CCN=C=S  -107 ± 1  285 ± 2
SC1=NCC1 >> C=NC(C)=S  -33 ± 2  345 ± 9
SC1COC(Br)=C=C1CCl >> C=CS.O=C(Br)C#CCCl  2 ± 3  138 ± 3
SC1COC(Br)=C=C1CCl >> C=O.S/C=C(\C#CBr)CCl  44 ± 3  182 ± 3
SC1COC(Br)=C=C1CCl >> ClC[C@]12C=C(Br)OC[C@H]1S2  -180 ± 3  209 ± 3
SC1COC(Br)=C=C1CCl >> O=C[C@H](S)[C@@H](C#CBr)CCl  -57 ± 3  219 ± 3
C=C=C(N)N=N.S=C1CCCS1 >> C=C=C(N)N(N)SC1=CCCS1  15 ± 4  122 ± 4
C=C=C(N)N=N.S=C1CCCS1 >> C=C=C(N=N)NC(=S)CCCS  -26 ± 4  165 ± 4
C=C=C(N)N=N.S=C1CCCS1 >> C=C=C(N)/N=N/SC1CCCS1  -37 ± 4  264 ± 9